Calculated reactions, lowest barriers found (gas phase, no zero-point energy; products apart; ±0.3 kcal/mol)

reaction, barrier, reaction energy (kcal/mol)
CC1=C(N)P1>>CC1P=C1N,46.2,-9.1
CC1=C(N)P1>>C=C1P=C1N.[H][H],54.9,26.6
CC1=C(N)P1>>CC1=PC1=N.[H][H],60.0,28.8
CC1=C(N)P1>>C=C=C(N)P,61.5,6.5